Substitution at carbon, calculated barrier and reaction energy (electronic energies, gas phase; relative to the pair in contact; products in contact; closed-shell steps only; machine-learned potential)

barrier, reaction energy in eV
CCC#N.C[O-]>>COC.[CH2-]C#N  3.21 ± 0.02  0.67 ± 0.02
C=[O+]C.N#Cc1ccc(C(F)(F)F)cc1>>C=O.C[N+]#Cc1ccc(C(F)(F)F)cc1  0.44 ± 0.05  -0.76 ± 0.05
C[O-].N#CC1CC1>>COC1CC1.[C-]#N  2.15 ± 0.02  -0.14 ± 0.02
CC(=O)[O-].N#CCCl>>CC(=O)OCCl.[C-]#N  2.24 ± 0.02  0.88 ± 0.02
C=[O+]C.N#CCCO>>C=O.C[OH+]CCC#N  0.93 ± 0.02  0.53 ± 0.02
CC(=O)OC#N.[Cl-]>>CC(=O)Cl.N#C[O-]  0.14 ± 0.02  -0.31 ± 0.02